[R]CC(C)([O-])OC (dissociation): computed barriers against R (gas phase, no zero-point energy; lowest routes found; from a machine-learned potential)

R = dimethylphosphino: COC(C)([O-])CP(C)C → COC(C)=O.[CH2-]P(C)C

barrier, kJ/mol
COC(C)([O-])CP(C)C → COC(C)=O.[CH2-]P(C)C: 91 ± 3
CC#CCC(C)([O-])OC → C=C=[C-]C.COC(C)=O: 83 ± 2
C=CCC(C)([O-])OC → C=C[CH2-].COC(C)=O: 80 ± 1
COC(C)([O-])Cc1ccc(F)cc1 → COC(C)=O.[CH2-]c1ccc(F)cc1: 74 ± 4
COC(C)([O-])CC(F)(F)F → COC(C)=O.[CH2-]C(F)(F)F: 92 ± 3
COC(C)([O-])CS(C)(=O)=O → C=S(C)(=O)[O-].COC(C)=O: 61 ± 3
COC(C)([O-])C[N+](=O)[O-] → C=[N+]([O-])[O-].COC(C)=O: 35 ± 3
COC(C)([O-])Cc1cccs1 → COC(C)=O.[CH2-]c1cccs1: 76 ± 3
COC(C)([O-])Cc1ccc(C)cc1 → COC(C)=O.[CH2-]c1ccc(C)cc1: 92 ± 2
COC(C)([O-])Cc1ccco1 → COC(C)=O.[CH2-]c1ccco1: 74 ± 2
COC(C)([O-])C[Si](C)(C)C → COC(C)=O.[CH2-][Si](C)(C)C: 103 ± 3
COC(C)([O-])CC=O → C=C[O-].COC(C)=O: 31 ± 1
COC(C)([O-])CC#N → COC(C)=O.[CH2-]C#N: 55 ± 2
COC(C)([O-])CC(C)=O → C=C(C)[O-].COC(C)=O: 39 ± 2
COC(C)([O-])Cc1ccncc1 → C=C1C=C[N-]C=C1.COC(C)=O: 46 ± 4
C=C(C)CC(C)([O-])OC → C=C([CH2-])C.COC(C)=O: 87 ± 2
COC(C)([O-])Cc1ccc(Cl)cc1 → COC(C)=O.[CH2-]c1ccc(Cl)cc1: 61 ± 4
COC(C)([O-])CBr → COC(C)=O.[CH2-]Br: 121 ± 2
COC(C)([O-])Cc1ccc(N)cc1 → COC(C)=O.[CH2-]c1ccc(N)cc1: 85 ± 4
COC(C)([O-])CC(=O)O → C=C([O-])O.COC(C)=O: 28 ± 2